[3,3] sigmatropic shift: 10 computed examples (gas phase, electronic energies; closed-shell steps only; from a machine-learned potential, ±0.7 kcal/mol)

(barrier, reaction energy; kcal/mol)
C#COC(=O)/N=N\C | CN(C=C=O)N=C=O | 22 | -32
C=C=NC/C=C(/CCC)ON | C=CC(CC#N)(CCC)ON | 23 | -28
C=CC(OC)OC(=C)C | CO/C=C\CCC(C)=O | 29 | -17
N=NC1(CC=O)CC1=S | C=C1SNN=C1CC=O | 31 | -36
C=CCC1N=CCC=C1C | C=CCC1CC=NC=C1C | 36 | 0
C=CNC/C(C)=C/CC | C=C(C)C(CC)CC=N | 36 | -6
C=C=COC(N)(F)C=O | C=C(C=O)O/C=C(\N)F | 37 | -12
C=CC(=N)N1CC1=S | N=C=CCSC1=NC1 | 43 | +15
C=NN(C)C(C)(N)C(=C)C | C/N=N\CC/C(C)=C(\C)N | 44 | +2
CC(=C=C=O)N1C=CCC1=O | CC#CC(=O)C1C=NC(=O)C1 | 49 | +9